Lowest calculated barriers found (electronic energies, gas phase; products apart)

reaction, barrier, reaction energy (kJ/mol)
CC#C/C=C(/[O-])C[N+](=O)[O-] >> CC([O-])=C=CC(=O)CN=O  161 ± 9  -46 ± 3
CC#C/C=C(/[O-])C[N+](=O)[O-] >> C=C=C=CC(=O)CN([O-])O  239 ± 9  159 ± 9
CC#C/C=C(/[O-])C[N+](=O)[O-] >> CC#C/C=C(/O)C=[N+]([O-])[O-]  275 ± 3  -31 ± 3
CSN(C)C[C@@]1(Cl)O[C@@H]1C >> CSN(C)CC(=O)C(C)Cl  198 ± 3  -86 ± 3
CSN(C)C[C@@]1(Cl)O[C@@H]1C >> CSN(C)/C=C1\OC1C.Cl  213 ± 3  114 ± 3
CSN(C)C[C@@]1(Cl)O[C@@H]1C >> C=CC(O)(Cl)CN(C)SC  232 ± 3  -47 ± 3
CSN(C)C[C@@]1(Cl)O[C@@H]1C >> CSN(C)CC(Cl)C(C)=O  255 ± 9  -90 ± 3
CSN(C)C[C@@]1(Cl)O[C@@H]1C >> CSN(C)/C=C(\Cl)C(C)O  274 ± 3  -44 ± 3
CSN(C)C[C@@]1(Cl)O[C@@H]1C >> CSN(C)/C=C(/Cl)C(C)O  280 ± 3  -40 ± 3